Calculated reactions, lowest barriers found (electronic energies, gas phase; products apart, ions in contact; closed-shell steps only; machine-learned potential)

reaction, reaction energy, barrier (kcal/mol)
COc1ccc(CSCOC(C)=O)cc1 >> COC1=C[C@@H]2C(=CSCO[C@]2(C)O)C=C1  39 ± 1  68 ± 1
C#CCCSCC#C >> C#CCC=S.C=C=C  22 ± 1  42 ± 1
CS(=O)(=O)CSCc1cccs1 >> CS(=O)(O)=CSCc1cccs1  42 ± 1  62 ± 1
CS(=O)(=O)CSCc1cccs1 >> C=C1C=CC=[S+]1.CS(=O)(=O)C[S-]  63 ± 2  65 ± 3
CS(=O)(=O)CSCc1cccs1 >> C=S(=O)(O)CSCc1cccs1  48 ± 1  67 ± 1
FC(F)(F)CSCc1ccc(Cl)cc1 >> C=C1C=CC(Cl)=CC1.FC(F)(F)C=S  62 ± 1  62 ± 1
FC(F)(F)CSCc1ccc(Cl)cc1 >> FC(F)(F)[C@@H]1SC[C@@H]2C=CC(Cl)=C[C@@H]12  18 ± 1  105 ± 1